Easiest reactions found, calculated (gas phase, no zero-point energy; reactants and products apart; closed-shell steps only; ±0.6 kcal/mol)

Reactions of P[C@H]1CO[C@@H](Cl)O1
→ OC(Cl)OCC=P: ΔE +8.7 kcal/mol   activation energy 56.9 kcal/mol


Reactions of CC(Cl)C1=NN1.ClCC1=NC1
→ C[C@H](Cl)C1([C@]2(CCl)CN2)N=N1: ΔE -52.2 kcal/mol   activation energy 20.6 kcal/mol  (addition)


Reactions of CCC(F)(Br)/C=C\O
→ Br.CC/C(F)=C/C=O: ΔE +10.6 kcal/mol   activation energy 19.6 kcal/mol  (loss of hydrogen bromide)
→ CC/C(Br)=C\C=O.F: ΔE +7.2 kcal/mol   activation energy 31.4 kcal/mol  (loss of hydrogen fluoride)
→ CC/C(Br)=C/C=O.F: ΔE +6.4 kcal/mol   activation energy 32.7 kcal/mol  (loss of hydrogen fluoride)
→ Br.C/C=C(F)/C=C\O: ΔE +16.2 kcal/mol   activation energy 42.7 kcal/mol  (loss of hydrogen bromide)
→ CCC(Br)=C=CO.F: ΔE +30.2 kcal/mol   activation energy 75.8 kcal/mol  (loss of hydrogen fluoride)
→ CC.O=C/C=C(\F)Br: ΔE +22.9 kcal/mol   activation energy 75.8 kcal/mol  (loss of ethane)
→ C=C.OC/C=C(\F)Br: ΔE +39.7 kcal/mol   activation energy 76.2 kcal/mol  (loss of ethylene)